Isomers, calculated energies in eV (gas phase, no zero-point energy; best shapes found; ±0.02 eV)

| isomer | energy |
|---|---|
| CN[C@@](N)(S)[C@@H](C)F | 0.00 |
| C[NH2+][C@@](N)([S-])[C@@H](C)F | 0.46 |
| C[NH2+]C(N)(S)[C-](C)F | 2.90 |

| isomer | energy |
|---|---|
| CCC(N)CC=S | 0.00 |
| CCC/C=C/SN | 0.18 |
| C/C=C/CCSN | 0.21 |
| CC/C=C/CSN | 0.21 |
| CC[C@@H]1C[C@H]1SN | 0.45 |
| CC[C@@H]1C[C@H]1[NH2+][S-] | 1.27 |

| isomer | energy |
|---|---|
| C[C@@](Cl)(CN)C1=C[C@H](O)SS1 | 0.00 |
| CC(Cl)(CN)C(=S)CC(=O)S | 0.10 |
| CC(Cl)(CN)/C(S)=C/C(O)=S | 0.10 |
| CC(Cl)(CN)C(=S)CC(O)=S | 0.22 |
| C[C@@](Cl)(CN)[C@@]1(S)CC(=S)O1 | 0.60 |

| isomer | energy |
|---|---|
| CCC1NS1=O | 0.00 |
| CCC([S-])[NH+]=O | 1.49 |
| CCC1NOS1 | 1.72 |
| CC/C=[NH+]/O[S-] | 2.32 |

| isomer | energy |
|---|---|
| O=C1N=CCC=C1F | 0.00 |
| C=C/N=C/C(F)=C=O | 1.72 |
| C=C/N=C\C(F)=C=O | 1.88 |
| O=C1[C@@H](F)[C@@H]2C=CN12 | 1.94 |
| O=C=C(F)C1CC=N1 | 2.17 |
| FC#COC1CC=N1 | 4.13 |

| isomer | energy |
|---|---|
| CC=C=C(C)Br | 0.00 |
| CC1C/C1=C/Br | 0.30 |
| CC(C)C#CBr | 0.37 |
| CC1(C)C=C1Br | 0.94 |

| isomer | energy |
|---|---|
| Fc1nc(S)cs1 | 0.00 |
| F/C(=C/S)N=C=S | 0.65 |
| FC1=N/C(=C\S)S1 | 1.32 |
| FC(=S)N=C=CS | 1.74 |
| F/C(S)=N/C#CS | 1.98 |
| C#C/N=C(/F)SS | 2.04 |
| FC1(S)N=C1C=S | 2.39 |
| F/C(S)=N/C1=CS1 | 2.50 |

| isomer | energy |
|---|---|
| C=CC(C=N)=C(N)N | 0.00 |
| C/C=C(\C=N)C(=N)N | 0.01 |
| C=C/C(=C\N)C(=N)N | 0.07 |

| isomer | energy |
|---|---|
| CC/C(C(C)=O)=C(/C)S | 0.00 |
| CCC1=C(C)OCC1S | 0.08 |
| CC[C@@]12S[C@@H]1CO[C@H]2C | 0.15 |
| CC[C@@]1(C(C)=O)C[C@@H]1S | 0.38 |
| CC/C(C=S)=C(\C)OC | 0.85 |

| isomer | energy |
|---|---|
| CO[C@@]1(C)CPS[C@@H]1C | 0.00 |
| CO[C@@]1(C)CP[C@]1(C)S | 1.06 |
| COC(C)(CP)C(C)=S | 1.27 |
| CO[C@@]1(C)C=[PH2]S[C@@H]1C | 1.84 |